Isomers, calculated energies in eV (gas phase, electronic energies; best shapes found; from a machine-learned potential, ±0.02 eV)

isomer,energy
CC1(S)ON=C(Br)C1=S,0.00
CC(=O)SS[C]C(=N)Br,0.03
C[C@@]12ON[C@@](Br)(S1)C2=S,0.85
CC(=S)ONC(Br)=C=S,1.18

---

isomer,energy
CCC(C)(C=O)[PH](O)=NC,0.00
CCC(C)(C=O)PN(C)O,2.02
CCC(C)(C=O)P[NH+](C)[O-],2.76

---

isomer,energy
N#CCSC=O,0.00
N#CCOC=S,0.57
C=C=NSC=O,1.42
O=CSC1=NC1,1.70

---

isomer,energy
C/N=C1/OCC1(C)F,0.00
C=C(F)/C(=N\C)OC,0.16
C=N/C(OC)=C(\C)F,0.42
C=N[C@@]1(OC)C[C@@H]1F,1.06
C=C(F)/C(=[NH+]\[CH2-])OC,1.84